Partners for C=C/C=C/CC(=O)O: lowest computed barriers found (gas phase, electronic energies; relative to separate molecules; machine-learned potential)

barrier and reaction energy in eV
hydrogen chloride → C/C=C/C(Cl)CC(=O)O   1.58 ± 0.03   -0.73 ± 0.03
methanethiol → C=C/C=C/CC(O)(O)SC   1.80 ± 0.03   0.13 ± 0.03
imidazole → C=C[C@H](/C=C/C(=O)O)[C@H]1CN=CN1   1.75 ± 0.04   -0.07 ± 0.04
phosphine → C/C=C\C(P)CC(=O)O   1.50 ± 0.09   -0.94 ± 0.03
hydrogen cyanide → O=C(O)CC1C=CCN=C1   1.22 ± 0.03   -0.98 ± 0.03
isoprene → C=CC(/C=C/C(=O)O)C(C)(C)C=C   1.49 ± 0.02   -0.73 ± 0.02
vinyl alcohol → C=CC(CC=O)CCC(=O)O   1.41 ± 0.02   -1.20 ± 0.02
ethanol → CCOC(C)/C=C/CC(=O)O   2.32 ± 0.02   -0.61 ± 0.02
ozone → C=C[C@H]1OOO[C@@H]1CC(=O)O   0.09 ± 0.02   -2.34 ± 0.02
hydrogen sulfide → C/C=C\C(S)CC(=O)O   1.40 ± 0.03   -0.79 ± 0.03